Calculated relative energies of isomers, kJ/mol (gas phase, electronic energies; best shapes found; ±3 kJ/mol)

isomer,energy
CN/C=C(NO)/C(O)=[P+](\[O-])Br,0
CNC1=C(NO)C(O)(Br)P1O,46
CNC(=P\O)/C(NO)=C(\O)Br,86

---

isomer,energy
FC(C[SiH3])CBr,0
FC(Br)CC[SiH3],6
FCC(Br)C[SiH3],7
FCC([SiH3])CBr,17

---

isomer,energy
O=C1[C@@H](Cl)[C@H]2CC[C@]1(Br)C2,0
C[C@H]1C(=O)C(Br)=CC[C@@H]1Cl,15
O=C1[C@@H]2C[C@@]1(Br)CC[C@@H]2Cl,58
C=C(Br)CCC(Cl)C=C=O,132
C=CC(Cl)CCC(Br)=C=O,158
OC1=CCC1(Br)C/C=C/Cl,179
OC1=C2C[C@@]1(Br)CC[C@@H]2Cl,242

---

isomer,energy
FC(F)CC(F)CBr,0
FC(F)CCC(F)Br,3
FCC(Br)CC(F)F,9